Isomers by computed energy, eV (gas phase, no zero-point energy; best shapes found; machine-learned potential)

N=C/N=C(Br)/C(O)=N\O < NC1(Br)C=NO/C1=N/O < N=C1/C(=N\O)ONC1Br < O/N=C1/ON[C@H]2N[C@@]12Br < NC1NOC(N=O)=C1Br
0.00, 0.79 ± 0.03, 1.22 ± 0.03, 2.17 ± 0.03, 2.23 ± 0.09